Calculated start, saddle point and product (electronic energies, gas phase; machine-learned potential, ±2 kJ/mol)

CC(C)(C)C1C=C[NH+]=C1F → CC(C)(C)C1(F)C=CC=[NH+]1 ([1,5] shift of a group)

23
reactant, positions in Å
C -0.370 1.849 -0.367
C -0.542 0.588 0.430
C 0.405 0.850 1.535
N 1.019 1.979 1.388
C 0.546 2.634 0.205
F 0.657 0.086 2.534
H -0.917 2.078 -1.265
H -1.556 0.518 0.843
H 1.724 2.333 2.023
H 0.941 3.599 -0.053
C 1.231 -0.853 -0.676
C -0.253 -0.760 -0.331
C -0.677 -1.929 0.555
C -1.093 -0.757 -1.604
H 1.566 0.017 -1.242
H 1.852 -0.955 0.216
H 1.407 -1.734 -1.291
H -1.743 -1.884 0.779
H -0.126 -1.967 1.493
H -0.487 -2.861 0.026
H -2.148 -0.586 -1.388
H -0.754 -0.004 -2.314
H -1.006 -1.728 -2.087

23
transition state, 107 kJ/mol above the reactant
C -1.085 2.064 -0.299
C -1.269 0.963 0.559
C -0.053 0.785 1.233
N 0.799 1.780 0.864
C 0.189 2.544 -0.088
F 0.201 0.131 2.340
H -1.794 2.452 -1.009
H -2.159 0.382 0.722
H 1.715 1.923 1.255
H 0.713 3.356 -0.560
C 1.570 -0.793 -0.297
C 0.079 -0.900 -0.224
C -0.464 -1.976 0.658
C -0.600 -0.736 -1.547
H 1.890 0.085 -0.852
H 2.048 -0.835 0.679
H 1.903 -1.669 -0.865
H -1.539 -1.905 0.800
H 0.043 -2.042 1.615
H -0.272 -2.910 0.120
H -1.682 -0.812 -1.482
H -0.317 0.187 -2.046
H -0.239 -1.563 -2.168

23
product, -7 kJ/mol relative to the reactant
C -1.583 2.169 -0.096
C -1.563 0.969 0.506
C -0.143 0.513 0.722
N 0.597 1.695 0.219
C -0.204 2.585 -0.261
F 0.141 0.404 2.047
H -2.433 2.754 -0.399
H -2.407 0.372 0.809
H 1.606 1.757 0.229
H 0.164 3.494 -0.714
C 1.780 -0.971 0.143
C 0.273 -0.770 -0.026
C -0.479 -1.938 0.614
C -0.085 -0.669 -1.508
H 2.360 -0.230 -0.411
H 2.077 -0.952 1.191
H 2.051 -1.943 -0.262
H -1.557 -1.842 0.498
H -0.245 -2.035 1.672
H -0.178 -2.857 0.114
H -1.160 -0.609 -1.668
H 0.391 0.183 -1.996
H 0.271 -1.566 -2.013

Bond lengths, start to saddle to product (Å; atoms in order): C2–C12 1.58, 2.43, 2.58; C3–C12 2.55, 2.23, 1.54


OO[SiH2-](Cl)CCl → O[SiH2-](CCl)OCl

11
reactant, positions in Å
Si 0.342 0.337 0.086
Cl 0.226 2.863 -0.344
C 0.359 -1.558 0.447
Cl 1.982 -2.018 1.113
H 1.357 0.398 -0.981
H 0.761 0.820 1.413
H -0.366 -1.864 1.196
H 0.223 -2.168 -0.443
O -1.286 0.182 -0.311
O -2.071 1.218 -0.958
H -1.484 1.999 -0.839

11
transition state, 100 kJ/mol above the reactant
Si 0.415 0.510 0.165
Cl -0.736 2.908 1.554
C 0.320 -1.384 0.253
Cl 1.893 -2.061 0.835
H 1.281 0.871 -0.981
H 1.139 0.843 1.402
H -0.437 -1.713 0.960
H 0.127 -1.844 -0.709
O -1.092 1.207 0.054
O -1.329 0.061 -1.292
H -1.537 0.809 -1.862

11
product, -63 kJ/mol relative to the reactant
Si -0.055 0.357 0.074
Cl 0.152 3.228 0.777
C 0.502 -1.518 -0.040
Cl 2.140 -1.749 0.712
H 1.145 0.868 -0.652
H 0.053 0.409 1.563
H -0.159 -2.198 0.499
H 0.603 -1.876 -1.065
O -0.810 2.072 0.057
O -1.484 -0.076 -0.719
H -2.045 0.695 -0.827

Changing bonds at start, saddle and product (Å; atoms numbered as listed): Si1–Cl2 2.56, 3.00, 2.96; O9–O10 1.45, 1.78, 2.38; Si1–O10 2.77, 2.32, 1.69; Cl2–O9 3.08, 2.29, 1.67


CC1(C)[C@@H]2C[C@]21S → CC(C)=CC[C]S

17
reactant, positions in Å
C 0.531 -1.352 -1.089
C 0.364 -0.105 -0.256
C 1.055 1.103 -0.849
C 0.292 -0.313 1.226
C -0.521 0.867 1.638
C -0.955 0.036 0.465
S -2.396 -0.953 0.341
H 1.589 -1.549 -1.266
H 0.091 -2.220 -0.603
H 0.045 -1.228 -2.058
H 0.679 1.294 -1.855
H 2.127 0.917 -0.922
H 0.907 2.002 -0.258
H 0.471 -1.221 1.774
H -0.147 1.871 1.483
H -1.120 0.741 2.530
H -3.131 -0.098 -0.381

17
transition state, 141 kJ/mol above the reactant
C 0.888 -1.408 -1.020
C 0.613 -0.180 -0.210
C 1.086 1.104 -0.817
C 0.120 -0.303 1.063
C -0.646 0.835 1.635
C -1.415 0.575 0.365
S -2.700 -0.590 0.570
H 1.938 -1.449 -1.313
H 0.630 -2.317 -0.482
H 0.300 -1.372 -1.939
H 0.686 1.214 -1.824
H 2.177 1.074 -0.895
H 0.797 1.973 -0.238
H -0.104 -1.292 1.437
H -0.147 1.798 1.660
H -1.121 0.596 2.583
H -3.220 -0.465 -0.656

17
product, +104 kJ/mol relative to the reactant
C 1.482 -1.498 -0.883
C 0.777 -0.308 -0.304
C 1.098 1.004 -0.950
C -0.069 -0.447 0.724
C -0.837 0.673 1.392
C -2.014 0.899 0.476
S -3.334 0.033 1.024
H 2.563 -1.365 -0.820
H 1.216 -2.417 -0.366
H 1.238 -1.611 -1.942
H 0.846 0.964 -2.011
H 2.168 1.207 -0.884
H 0.549 1.833 -0.514
H -0.280 -1.443 1.095
H -0.236 1.580 1.426
H -1.083 0.379 2.417
H -4.200 0.310 0.036

Bond lengths, start to saddle to product (Å; atoms in order): C2–C6 1.51, 2.24, 3.14; C4–C6 1.50, 1.90, 2.38